Calculated reactions, lowest barriers found (electronic energies, gas phase; products apart; from a machine-learned potential)

# CC[C@@H](C)[C@H](Br)SC
  Br.CC/C(C)=C\SC   activation energy 37.2 ± 0.6 kcal/mol   ΔE = +18.4 ± 0.6 kcal/mol
  CC[C@@H](SC)[C@@H](C)Br   activation energy 62.4 ± 0.6 kcal/mol   ΔE = +0.6 ± 0.6 kcal/mol
# CN1CC(S)=CO1
  CN1CC1(S)C=O   activation energy 29.8 ± 2.1 kcal/mol   ΔE = -19.8 ± 0.5 kcal/mol
# CC(Br)/C(Cl)=C1/CCO1
  C/C=C(/Cl)C1(Br)CCO1   activation energy 33.4 ± 0.6 kcal/mol   ΔE = +2.7 ± 0.6 kcal/mol
  CC(Br)=C=C1CCO1.Cl   activation energy 76.7 ± 0.7 kcal/mol   ΔE = +32.8 ± 0.6 kcal/mol
  CC(Br)C1=C(Cl)CCO1   activation energy 90.2 ± 0.6 kcal/mol   ΔE = -17.2 ± 0.6 kcal/mol